Computed reactant, transition state and product (gas phase, electronic energies; ±0.7 kcal/mol)

C[Si](C)(C)C(O)/C=C\CF → C=C/C=C/O.C[Si](C)(C)F

25
reactant, positions in Å
C 0.903 -2.189 -1.167
C 0.110 -1.732 -0.189
C 0.396 -0.597 0.732
O 0.070 -0.936 2.090
C 2.266 -1.654 -1.456
F 2.193 -0.501 -2.243
Si -0.673 0.932 0.321
C -0.224 2.253 1.555
C -2.461 0.435 0.499
C -0.295 1.484 -1.417
H 0.535 -2.977 -1.811
H -0.864 -2.191 -0.053
H 1.449 -0.296 0.660
H 0.564 -1.725 2.328
H 2.865 -2.376 -2.009
H 2.792 -1.380 -0.544
H -0.872 3.125 1.452
H -0.322 1.873 2.572
H 0.805 2.583 1.415
H -2.650 0.042 1.498
H -2.736 -0.333 -0.225
H -3.119 1.291 0.340
H -0.540 0.712 -2.146
H 0.762 1.720 -1.536
H -0.871 2.378 -1.665

25
transition state, 45 kcal/mol above the reactant
C 0.856 -2.033 -1.213
C -0.002 -1.938 -0.126
C 0.223 -1.083 0.972
O -0.597 -1.254 2.098
C 2.070 -1.377 -1.114
F 1.603 0.433 -0.670
Si -0.249 0.770 0.025
C 0.506 2.121 1.070
C -2.034 0.723 0.685
C -0.618 1.031 -1.796
H 0.483 -2.366 -2.170
H -0.989 -2.389 -0.171
H 1.248 -0.801 1.211
H -0.239 -1.975 2.620
H 2.655 -1.166 -1.996
H 2.610 -1.374 -0.180
H -0.082 3.030 0.925
H 0.409 1.849 2.124
H 1.546 2.331 0.846
H -2.115 0.598 1.762
H -2.618 -0.070 0.210
H -2.504 1.673 0.412
H -0.603 0.074 -2.322
H 0.136 1.661 -2.263
H -1.605 1.473 -1.936

25
product, -38 kcal/mol relative to the reactant
C 0.191 -2.879 -1.799
C -0.159 -2.781 -0.384
C 0.492 -1.976 0.462
O 0.193 -1.923 1.785
C 1.423 -2.754 -2.308
F 0.835 0.848 1.654
Si -0.184 1.681 0.706
C -0.054 3.449 1.242
C -1.866 0.968 0.993
C 0.382 1.445 -1.041
H -0.633 -3.061 -2.480
H -0.997 -3.355 -0.011
H 1.292 -1.326 0.128
H 0.546 -1.098 2.132
H 1.590 -2.788 -3.375
H 2.288 -2.633 -1.670
H -0.747 4.075 0.677
H -0.290 3.558 2.300
H 0.952 3.833 1.076
H -2.177 1.087 2.032
H -1.872 -0.096 0.757
H -2.609 1.460 0.364
H 0.318 0.400 -1.344
H 1.413 1.777 -1.170
H -0.241 2.028 -1.722

Bond lengths, start to saddle to product (Å; atoms in order): C3–Si7 1.91, 2.13, 3.73; C5–F6 1.40, 1.92, 5.39; F6–Si7 4.10, 2.01, 1.62